Computed reactions and their energies (electronic energies, gas phase; relative to separate molecules; products apart, ions in contact; closed-shell steps only; machine-learned potential)

product, reaction energy (kcal/mol)

From CC(C)C(C)O.CN(CCl)CCl
CC(C)C(C)CN(CCl)CCl.O	-7.8 ± 0.8

* * *

From C=C(O)CC=S.CC1(BO)CC1
CC1(B(O)CC(O)CC=S)CC1	-33.6 ± 0.8
CC1(BOC(C)(O)CC=S)CC1	-18.5 ± 0.8
C=C(O)CCSOBC1(C)CC1	0.3 ± 0.8

* * *

From CCC(O)C[BH2-][S+]1C2C(F)N21
CCC(O)C[BH-](F)S12#[N+]C1C2	-67.3 ± 0.8

* * *

From C/C=C(C)/C=C(\O)CO
CC/C(C)=C\C(=O)CO	-11.7 ± 0.4
C.CC=C=CC(=O)CO	20.9 ± 0.4
CC1=C([C@H](O)CO)[C@H]1C	35.3 ± 0.4
C/C=C(\C)C=C=CO.O	30.5 ± 0.4

* * *

From CN/C(C)=C/N=N
C/N=C(\C)CN=N	6.6 ± 0.5
C=C(C)NC.N#N	-46.9 ± 0.5
C/N=C(C)/C=N/N	-3.8 ± 0.5

* * *

From OC1(F)NN=C=C1F
N#C[C@]1(F)N[C@]1(O)F	-66.0 ± 2.1
F.O=C1NN=C=C1F	-6.8 ± 2.1
N#CC(F)(F)C(=N)O	-88.4 ± 2.1

* * *

From CC(=O)[O+]1[C@H]2CCC[C@H]21
CC(=O)OC1C[CH+]CC1	3.8 ± 0.4
C1=[O+]CCCC1.C=C=O	11.7 ± 0.4
C.O=C1C[CH+]CC1.[C-]#[O+]	31.7 ± 0.4

* * *

From C=C(C=O)SC.OCC(Cl)=C=S
C[S+]1C(=S)C(Cl)(CO)C/C1=C/[O-]	-8.3 ± 0.8
CSC(C)(C=O)C(=S)/C(Cl)=C/O	-34.6 ± 0.8